Retro-[2+2] cycloaddition, calculated (gas phase, electronic energies; products apart; closed-shell steps only; machine-learned potential)

barrier, reaction energy in kcal/mol
- CN1OC12OC(=O)N2C → CN1OC1=O.CN=C=O: 30.4 ± 0.7, 5.0 ± 0.6
- C=CC1CON1F → C=CC=C.O=NF: 33.8 ± 2.1, -16.1 ± 0.5
- C[C@@H]1CS[C@H]1OC(=O)Cl → C=CC.O=C(Cl)OC=S: 61.4 ± 2.1, 27.4 ± 0.6
- CC1(C)SCC1N → C=CN.CC(C)=S: 63.5 ± 2.1, 21.9 ± 0.5
- C=NC1CP(C)N1 → C=CN=C.CP=N: 68.4 ± 2.1, 27.4 ± 0.5
- CCC[C@@]1(C)N=C[C@@H]1Br → C#N.CCC/C(C)=C/Br: 70.3 ± 2.1, 2.8 ± 0.6